Calculated relative energies of isomers, kcal/mol (gas phase, electronic energies; best shapes found)

N=CC=C=CC(=S)C(=O)F < O=C(F)C(=S)C#CC1CN1 < O=C(F)C(=S)/C=C1\C2CN12 < C=[NH+]C=C=C=C([S-])C(=O)F < O=C(F)C(S)=C=C1[C@@H]2N[C@@H]12
0.0, 21.6 ± 0.7, 25.2 ± 0.7, 26.0 ± 0.7, 53.1 ± 0.7

C=C1OBCC=C1C < CCC#CCCB=O < CCC1=C=CCBO1
0.0, 8.3 ± 0.6, 46.1 ± 0.6

CNC(=O)C1(CP)CC1 < CN(P)C(=O)C1(C)CC1 < CNPCC1(C=O)CC1 < C/N=C(/O)C1(CP)CC1 < C=C/C(CP)=C(\O)NC < CNC1(O)PCC12CC2 < CCC1(CP)O/C1=N\C
0.0, 1.3 ± 0.6, 11.9 ± 0.6, 16.6 ± 0.6, 17.5 ± 0.6, 26.3 ± 0.6, 30.0 ± 0.6

CN[C@@]12[C@@H](O[C@@H](C)N1O)N2C < C/N=C1\[C@@H](O[C@@H](C)NO)N1C < CCO[C@H]1N(C)[C@]1(N=O)NC < CNC1(N(O)C(C)=O)[CH-][NH+]1C
0.0, 16.1 ± 0.8, 21.9 ± 0.8, 29.6 ± 0.8

S=C1CCCON1 < SC1=NOCCC1 < C=CC/C(S)=N\O < C=CCC(S)N=O
0.0, 1.8 ± 0.5, 11.3 ± 0.5, 29.4 ± 0.5

C=CC(=N)C/C(=C\C)SN=N < C=CC1=NN(N)S/C(=C/C)C1 < C=C=C(CC(=S)CC)/N=N/N < C=C=C(C/C(S)=C\C)/N=N/N < C=C=C(C/C(S)=C\C)/N=N\N < C=C[C@@]12C[C@]1(C=C)NN(N)S2 < C=C=C1C/C(=C\C)SN(N)N1
0.0, 5.2 ± 0.8, 15.0 ± 0.8, 17.7 ± 0.8, 24.6 ± 0.8, 28.8 ± 0.8, 31.3 ± 0.8

CC(=S)COC(=O)Br < C/C(S)=C\OC(=O)Br < C=C(S)COC(=O)Br < CC1=COC(O)(Br)S1 < C=C1COC(O)(Br)S1 < C=C(C)SOC(=O)Br
0.0, 3.2 ± 0.6, 3.4 ± 0.6, 6.0 ± 0.6, 10.4 ± 0.6, 13.6 ± 0.6

N=C[C@@]1(N)C[C@H]1ON < CC(ON)C(N)=C=N < CC(O[NH-])C(=[NH2+])C=N
0.0, 1.1 ± 0.6, 20.7 ± 2.1

N#C/C=C/CO < C=CC(O)C#N < N#C[C@@H]1C[C@H]1O < N#CCC1CO1 < N=C=C/C=C/O
0.0, 4.0 ± 0.4, 6.3 ± 0.4, 11.7 ± 0.4, 20.8 ± 0.4

CS(=O)C(O)c1ccccc1 < [CH2-][S+](O)C(O)c1ccccc1 < C[S+](O)[C-](O)c1ccccc1 < [CH2-][S+]1OC2CC=CC=C2C1O < [CH2-][S+]1OC2C=CC=CC2C1O
0.0, 31.3 ± 0.8, 31.6 ± 0.8, 54.4 ± 0.8, 54.9 ± 0.8